Lowest calculated barriers found (electronic energies, gas phase; reactants and products apart; from a machine-learned potential, ±0.7 kcal/mol)

Start: CO[BH-](SC1=[NH+]C(C)C1)C(=O)F
  CC1CC(=S)N1.COBF.[C-]#[O+]   activation energy 23.7 kcal/mol; reaction energy -14.5 kcal/mol
  C=CC.COBC(=O)F.N=C=S   activation energy 61.2 kcal/mol; reaction energy 28.4 kcal/mol
Start: CN[C@@H](C)[C@@](O)(CN)OC
  CNC(C)C(=O)CN.CO   activation energy 47.6 kcal/mol; reaction energy 14.1 kcal/mol  (loss of methanol)
  C=CC(O)(CN)OC.CN   activation energy 70.5 kcal/mol; reaction energy 23.5 kcal/mol  (loss of methylamine)
  CCNC.COC(=O)CN   activation energy 83.5 kcal/mol; reaction energy 1.2 kcal/mol
  CN.CNC(C)C(=O)OC   activation energy 88.2 kcal/mol; reaction energy 0.9 kcal/mol  (loss of methylamine)
Start: C=CC(C)(Cl)CP
  C/C=C(/C)Cl.C=P   activation energy 45.0 kcal/mol; reaction energy 21.4 kcal/mol
  C=C/C(C)=C/P.Cl   activation energy 47.5 kcal/mol; reaction energy 13.9 kcal/mol  (loss of hydrogen chloride)
  C[C@@]1(CP)C[C@H]1Cl   activation energy 53.4 kcal/mol; reaction energy 7.2 kcal/mol
  CC1(Cl)CCPC1   activation energy 54.1 kcal/mol; reaction energy -24.9 kcal/mol
  C=C=C(C)CP.Cl   activation energy 62.7 kcal/mol; reaction energy 28.2 kcal/mol  (loss of hydrogen chloride)
  C=C[C@@H](C)[C@H](P)Cl   activation energy 64.1 kcal/mol; reaction energy 2.9 kcal/mol
  C[C@@H]1PC[C@@]1(C)Cl   activation energy 70.4 kcal/mol; reaction energy -11.2 kcal/mol
  C[C@@H]1PC[C@]1(C)Cl   activation energy 75.4 kcal/mol; reaction energy -10.1 kcal/mol
  CPC/C=C(/C)Cl   activation energy 80.8 kcal/mol; reaction energy -7.2 kcal/mol
Start: C/C=C(/C=N)C(F)OCN
  C/C=C(/C=N)C(O)F.C=N   activation energy 51.2 kcal/mol; reaction energy 22.5 kcal/mol
  C/C=C(/C=N)C=O.NCF   activation energy 52.6 kcal/mol; reaction energy 9.9 kcal/mol
  C=C/C(C=N)=C\OCN.F   activation energy 53.1 kcal/mol; reaction energy 17.6 kcal/mol  (loss of hydrogen fluoride)
  CC/C(C=N)=C\F.NC=O   activation energy 53.9 kcal/mol; reaction energy -1.2 kcal/mol
  C=C/C(=C\N)C(F)OCN   activation energy 68.9 kcal/mol; reaction energy 1.9 kcal/mol  ([1,5] hydrogen shift)
  CC[C@@]1(C=N)NCO[C@@H]1F   activation energy 74.0 kcal/mol; reaction energy -9.9 kcal/mol
Start: C=C(C)/C(=C/N)C(C)(C)O
  C=C(C)C(C=N)=C(C)C.O   activation energy 40.0 kcal/mol; reaction energy 10.8 kcal/mol  (loss of water)
  CC(C)=C=CN.CC(C)=O   activation energy 55.0 kcal/mol; reaction energy 23.1 kcal/mol  (loss of acetone)
  CC1(C)OC(C)(C)C1=CN   activation energy 64.2 kcal/mol; reaction energy 3.3 kcal/mol
  C=C(C)C1(CN)OC1(C)C   activation energy 77.5 kcal/mol; reaction energy 12.1 kcal/mol
  C.C=C(C)/C(=C/N)C(C)=O   activation energy 80.6 kcal/mol; reaction energy -2.3 kcal/mol  (loss of methane)
Start: CC(=N)C(C)C.CC(O)(P)OP
  CC(C)[C@@H](C)NPO[C@@](C)(O)P   activation energy 50.5 kcal/mol; reaction energy -30.9 kcal/mol  (addition)